Calculated reactions, lowest barriers found (electronic energies, gas phase; products apart; closed-shell steps only; ±0.5 kcal/mol)

{"reactant": "CC(O)/C=C/NO", "reactions_kcal_mol": [{"product": "CC(O)C=C=N.O", "barrier": 72, "reaction_energy": -19, "type": "loss of water"}, {"product": "C.O=C/C=C/NO", "barrier": 88, "reaction_energy": 5, "type": "loss of methane"}]}